Lowest calculated barriers found (electronic energies, gas phase; reactants and products apart; machine-learned potential, ±0.8 kcal/mol)

reactant: CC(=O)N(C)N/C(=C\N)CN
product: C=NC(C)=O.N=C(CN)CN
barrier: 37.0 kcal/mol
reaction energy: 5.9 kcal/mol

---

reactant: C1=CCC=C1.C=C(C)CC#N
product: C[C@@]1(CC#N)C[C@@H]2C=C[C@H]1C2
barrier: 20.1 kcal/mol
reaction energy: -27.6 kcal/mol

reactant: C1=CCC=C1.C=C(C)CC#N
product: C=C(C)CC1=N[C@@H]2C=C[C@H]1C2
barrier: 26.9 kcal/mol
reaction energy: -3.0 kcal/mol

reactant: C1=CCC=C1.C=C(C)CC#N
product: CC(C)(CC#N)C1C=CC=C1
barrier: 32.5 kcal/mol
reaction energy: -25.0 kcal/mol

reactant: C1=CCC=C1.C=C(C)CC#N
product: C=C(CC#N)CC1C=CCC1
barrier: 37.1 kcal/mol
reaction energy: -18.1 kcal/mol

reactant: C1=CCC=C1.C=C(C)CC#N
product: C=C(C)C=C=NC1CC=CC1
barrier: 47.8 kcal/mol
reaction energy: 6.2 kcal/mol

---

reactant: N/N=C\SNCCl
product: N=NC=S.NCCl
barrier: 36.2 kcal/mol
reaction energy: 19.7 kcal/mol